[1,2] shift of a group, calculated (gas phase, electronic energies; closed-shell steps only; from a machine-learned potential)

barrier in kJ/mol
C/N=C1\OC(Br)=C2OC1S2>>C/N=C1\O[C@@]2(Br)[C]O[C@@H]1S2  34 ± 3
C#CC1=CC(=O)OC1([O-])F>>C#CC1(F)C=C([O-])OC1=O  52 ± 3
N#C[SiH2]Cl>>[C-]#[N+][SiH2]Cl  114 ± 1
O=C(O)C(C(=O)O)[N+](=O)[O-]>>O=NOC(C(=O)O)C(=O)O  277 ± 3
CN(C(=S)Cl)C(C)(C)C>>CN([C]SCl)C(C)(C)C  133 ± 3
CCP(CN)C(=N)N>>C=P(N)(CC)C(=N)N  321 ± 3
CCP(CN)C(=N)N>>CCP(CN)N[C]N  251 ± 2
O/C=C1\OC(F)=CS1>>OC1[C]OC(F)=CS1  247 ± 2
N/C=C1/CCS1>>[NH2+]=CC1([S-])CC1  178 ± 9
C[C@@H]1C[C@@H](O)SNOO1>>CC1CC(O)S[NH+]([O-])O1  57 ± 9